Calculated barriers (gas phase, no zero-point energy; closed-shell steps only; ±0.8 kcal/mol)

Start: CCOC/C=C(/CC)C(C)F
- C=C/C(CC)=C(/C)F.CCO: Ea = 66.3 kcal/mol  (loss of ethanol)
- C=C/C(CC)=C(\C)F.CCO: Ea = 67.6 kcal/mol  (loss of ethanol)
- C=C.CC/C(=C/CO)C(C)F: Ea = 71.1 kcal/mol  (loss of ethylene)